Computed reactions and barriers (electronic energies, gas phase; relative to separate molecules; products apart, ions in contact; closed-shell steps only)

CN(C)/[CH:2]=[CH:1]/CCO.[N+](#[CH:3])[O-:4] → CN(C)[C@H:2]1[C@H:1](CCO)[O:4]N=[CH:3]1 ([3+2] cycloaddition): formed C1-O4, C2-C3; barrier 0.81 ± 0.03 eV; energy change -1.86 ± 0.03 eV

C=C1CN=C1[NH2:3].O=N[C:1](=O)[Cl:2] → C=C1CN=C1[NH:3][C:1](=O)N=O.[ClH:2] (exchange): broken C1-Cl2, N3-H4; formed C1-N3, Cl2-H4; barrier 0.63 ± 0.03 eV; energy change -0.41 ± 0.09 eV

C=C1[CH2:3]N=[C:4]1N.O=C(Cl)[N:2]=[O:1] → C=C1[CH:3]=N[C:4]1(N)[O:1][NH:2]C(=O)Cl (addition): broken C3-H5; formed O1-C4, N2-H5; barrier 0.90 ± 0.03 eV; energy change -1.42 ± 0.03 eV

C=C1CN=C1[NH2:3].O=N[C:1](Cl)=[O:2] → C=C1CN=C1[NH:3][C:1](Cl)(N=O)[OH:2] (addition): broken N3-H4; formed C1-N3, O2-H4; barrier 1.42 ± 0.03 eV; energy change -0.60 ± 0.03 eV

NC1=N[CH2:4]C1=[CH2:3].O=N[C:1](Cl)=[O:2] → NC1=N[CH:4]=C1[CH2:3][C:1](Cl)(N=O)[OH:2] (addition): broken C4-H5; formed C1-C3, O2-H5; barrier 1.81 ± 0.03 eV; energy change 0.25 ± 0.03 eV

C(=[CH:1]C1CCC1)=[O:2].CN(C)C → C(#[C:1]C1CCC1)[OH:2].CN(C)C (hydrogen shift, carried by another molecule): broken C1-H3; formed O2-H3; barrier 1.22 ± 0.03 eV; energy change 1.31 ± 0.03 eV

CN(C)/[CH:2]=[CH:1]/S.[NH3:3] → CN(C)[CH:2]([CH2:1]S)[NH2:3] (addition): broken N3-H4; formed C1-H4, C2-N3; barrier 2.32 ± 0.02 eV; energy change -0.52 ± 0.02 eV

NC[C@@H]1C(=O)[C@@H:3]([NH2:4])[C@H:2]1C=[CH2:1] → NCC(C(=O)[CH:3]=[NH:4])/[CH:2]=C\[CH3:1] (rearrangement): broken C2-C3, N4-H5; formed C1-H5; barrier 1.63 ± 0.03 eV; energy change -0.21 ± 0.03 eV

C=C[C@@H:1]1[C@H:2](N)[C:3](=O)[C@H:4]1CN → C=C/[CH:1]=[CH:4]/CN.N[CH:2]=[C:3]=O (retro-[2+2] cycloaddition): broken C1-C2, C3-C4; barrier 1.87 ± 0.03 eV; energy change 1.26 ± 0.03 eV

C=[CH:1][C@H:2]1[C@H](CN)C(=O)[C@H:3]1[NH2:4] → C=[C:1]=[CH:2]C(CN)/C([O-])=[CH:3]\[NH3+:4] (rearrangement): broken C1-H5, C2-C3; formed N4-H5; barrier 2.85 ± 0.03 eV; energy change 1.97 ± 0.03 eV

CP(C)[CH3:3].CP(C)[CH:1]=[C:2]=O → CP(C)[CH2:1][C:2](=O)[CH2:3]P(C)C (addition): broken C3-H4; formed C1-H4, C2-C3; barrier 2.76 ± 0.03 eV; energy change -1.05 ± 0.03 eV

CP(C)[CH:1]=[C:2]=O.C[P:3](C)[CH3:4] → CP(C)[CH:1]([C:2](=O)[CH3:4])[P:3](C)C (two become one): broken P3-C4; formed C1-P3, C2-C4; barrier 2.84 ± 0.03 eV; energy change -1.04 ± 0.03 eV

CN(C)/C=C/[S:1](C)(=O)=[O:2].[SiH4:3] → CN(C)/C=C/[SH:1](C)(=O)[O:2][SiH3:3] (addition): broken Si3-H4; formed S1-H4, O2-Si3; barrier 1.90 ± 0.03 eV; energy change 1.43 ± 0.03 eV

CN(C)/[CH:1]=C/S(C)(=O)=[O:2].[SiH4:3] → CN(C)[CH2:1]C=S(C)(=O)[O:2][SiH3:3] (addition): broken Si3-H4; formed C1-H4, O2-Si3; barrier 1.90 ± 0.04 eV; energy change 0.04 ± 0.03 eV

CN(C)/[CH:1]=C/S(C)(=O)=[O:2].[SiH4:3] → CN(C)[CH:1](C=S(C)(=O)[OH:2])[SiH3:3] (addition): broken Si3-H4; formed C1-Si3, O2-H4; barrier 2.74 ± 0.03 eV; energy change 1.18 ± 0.03 eV

C=C(C)C(C)([S+:2]1[BH2-][CH:1]1CC)[OH:3] → C=C(C)[C@@]1(C)[S:2][BH2-][C@H:1](CC)[OH+:3]1 ([1,3] shift of a group): broken C1-S2; formed C1-O3; barrier 1.55 ± 0.03 eV; energy change 0.94 ± 0.03 eV

C=C(C)C(C)(O)[S+:3]1[BH2-:1][CH:2]1CC → C=C(C)C(C)(O)[S:3][BH:1][CH2:2]CC (rearrangement): broken B1-H4, C2-S3; formed C2-H4; barrier 1.79 ± 0.03 eV; energy change -0.92 ± 0.03 eV

CN(C)/[CH:2]=[CH:1]\F.c1c[cH:4]o[cH:3]1 → CN(C)[C@@H:2]1[C@H:1](F)[C@H:3]2C=C[C@@H:4]1O2 ([4+2] cycloaddition): formed C1-C3, C2-C4; barrier 1.27 ± 0.03 eV; energy change -0.42 ± 0.03 eV

C(=[O:3])[OH:4].CN(C)/[CH:2]=[CH:1]/C#N → CN(C)[CH:2]([CH2:1]C#N)[O:3]C=[O:4] (addition): broken O4-H5; formed C1-H5, C2-O3; barrier 0.69 ± 0.03 eV; energy change -0.40 ± 0.03 eV

CN(C)/C=[CH:1]/C#[N:2].O[CH:4]=[O:3] → CN(C)C=[C:1]=C=[N:2][CH:4](O)[OH:3] (addition): broken C1-H5; formed N2-C4, H5-O3; barrier 2.34 ± 0.03 eV; energy change 1.57 ± 0.03 eV

C(=[O:3])[OH:4].CN(C)/[CH:2]=[CH:1]/C#N → CN(C)[CH2:2][CH:1](C#N)[O:3]C=[O:4] (addition): broken O4-H5; formed C1-O3, C2-H5; barrier 2.45 ± 0.03 eV; energy change 0.03 ± 0.03 eV

CN(C)/[CH:2]=[CH:1]/C#N.O=[CH:3]O → CN(C)[CH2:2][CH:1](C#N)[C:3](=O)O (addition): broken C3-H4; formed C1-C3, C2-H4; barrier 2.53 ± 0.03 eV; energy change -0.64 ± 0.03 eV

C#CC(F)(P)[C:1]1=N[O:2][CH2:3][O:4]1 → C#CC(F)(P)[C:1]#[N+][O-:2].[CH2:3]=[O:4] (retro-[3+2] cycloaddition): broken C1-O4, O2-C3; barrier 2.24 ± 0.03 eV; energy change 1.81 ± 0.03 eV

C#C[C:1](C1=NOCO1)([F:2])[PH2:3] → C#C[C:1](C1=NOCO1)=[PH:3].[FH:2] (loss of hydrogen fluoride): broken C1-F2, P3-H4; formed F2-H4; barrier 2.25 ± 0.03 eV; energy change 0.03 ± 0.03 eV

C#CC(F)([PH2:1])[C:2]1=[N:3]OCO1 → C#C[C@@]1(F)[PH:1][C@@:2]12OCO[NH:3]2 (rearrangement): broken P1-H4; formed P1-C2, N3-H4; barrier 2.34 ± 0.04 eV; energy change 0.83 ± 0.03 eV

FC(C1=NOCO1)([C:2]#[CH:1])[PH2:3] → FC1(C2=NOCO2)[C:2](=[CH2:1])[PH:3]1 (rearrangement): broken P3-H4; formed C1-H4, C2-P3; barrier 2.61 ± 0.09 eV; energy change -0.47 ± 0.03 eV

C#CC(F)(P)[C:1]1=NO[CH2:2][O:3]1 → C#CC(F)(P)/[CH:1]=N/O[CH:2]=[O:3] (rearrangement): broken C1-O3, C2-H4; formed C1-H4; barrier 3.12 ± 0.03 eV; energy change -0.25 ± 0.03 eV

C#CC(F)([PH2:1])[C:2]1=NOC[O:3]1 → C#CC1(F)[PH:1]/[C:2]1=N\OC[OH:3] (rearrangement): broken P1-H4, C2-O3; formed P1-C2, O3-H4; barrier 3.24 ± 0.03 eV; energy change 0.89 ± 0.03 eV

CC([OH2+:1])[C:2](C)(C)[CH3:3] → CC([OH:1])[C+:2](C)C.[CH4:3] (loss of methane): broken O1-H4, C2-C3; formed C3-H4; barrier 1.64 ± 0.01 eV; energy change 0.86 ± 0.01 eV

CC(C)(C)[CH:2]([CH3:1])[OH2+:3] → CC(C)(C)[CH:2]=[OH+:3].[CH4:1] (loss of methane): broken C1-C2, O3-H4; formed C1-H4; barrier 2.32 ± 0.01 eV; energy change 0.39 ± 0.01 eV

CC(C)(C)[CH:1](C)[OH2+:2] → CC(C)(C)[C:1](C)=[OH+:2].[H:3][H:4] (loss of hydrogen): broken C1-H3, O2-H4; formed H3-H4; barrier 2.50 ± 0.01 eV; energy change 0.56 ± 0.01 eV